Computed reactions, easiest found (gas phase, electronic energies; relative to the pair in contact; products in contact; from a machine-learned potential, ±0.7 kcal/mol)

[Cl-].[N-]=[N+]=NCc1ccc([N+](=O)[O-])cc1

| product | reaction energy (kcal/mol) | barrier (kcal/mol) |
|---|---|---|
| N#N.O=[N+]([O-])c1ccc(C[N-]Cl)cc1 | 6 | 40 |

CSCN=[N+]=[N-].[Cl-]

| product | reaction energy (kcal/mol) | barrier (kcal/mol) |
|---|---|---|
| CSCCl.[N-]=[N+]=[N-] | 13 | 28 |
| CCl.[N-]=[N+]=NC[S-] | 23 | 33 |
| C[S-].[N-]=[N+]=NCCl | 32 | 40 |

CP(C)CN=[N+]=[N-].[CH2-]C#N

| product | reaction energy (kcal/mol) | barrier (kcal/mol) |
|---|---|---|
| CC#N.CP(C)/C=N/N=[N-] | 3 | 12 |
| CP(C)CCC#N.[N-]=[N+]=[N-] | -44 | 16 |
| C=[P+](C)C[N-]N=[N-].CC#N | 9 | 19 |
| C[P-]C.N#CCCN=[N+]=[N-] | 4 | 41 |
| CCC#N.C[P-]CN=[N+]=[N-] | -5 | 73 |

COc1ccc(CN=[N+]=[N-])cc1.[CH2-]C#N

| product | reaction energy (kcal/mol) | barrier (kcal/mol) |
|---|---|---|
| COc1ccc(CCC#N)cc1.[N-]=[N+]=[N-] | -44 | 14 |
| CC#N.COc1ccc(/C=N\N=[N-])cc1 | 1 | 15 |

O=P([O-])(O)O.[N-]=[N+]=NCOc1ccccc1

| product | reaction energy (kcal/mol) | barrier (kcal/mol) |
|---|---|---|
| [N-]=[N+]=NCOP(=O)(O)O.[O-]c1ccccc1 | 21 | 40 |
| [O-]P1(O)(O)ON=NN1COc1ccccc1 | 38 | 44 |

CN(C)CN=[N+]=[N-].[O-]O

| product | reaction energy (kcal/mol) | barrier (kcal/mol) |
|---|---|---|
| CN(C)COO.[N-]=[N+]=[N-] | -25 | 9 |
| CN(C)C=[N-].N#N.OO | -60 | 35 |

N#Cc1ccc(CN=[N+]=[N-])cc1.[OH-]

| product | reaction energy (kcal/mol) | barrier (kcal/mol) |
|---|---|---|
| N#Cc1ccc(/C=N\N=[N-])cc1.O | -13 | 5 |
| N#Cc1ccc(CO)cc1.[N-]=[N+]=[N-] | -36 | 17 |
| C=O.N#Cc1ccccc1.[N-]=[N+]=[N-] | -14 | 84 |

CN=[N+]=[N-].[OH-]

| product | reaction energy (kcal/mol) | barrier (kcal/mol) |
|---|---|---|
| C=NN=[N-].O | 3 | 5 |
| CO.[N-]=[N+]=[N-] | -40 | 12 |
| C[N-]O.N#N | -7 | 31 |
| C[NH-].N#[N+][O-] | 15 | 43 |